Computed reactant, transition state and product (gas phase, electronic energies; machine-learned potential, ±6 kJ/mol)

CP(C)N1CCCO1 → CP(C)#[N+]CCC[O-] (ring opening)

Reactant (Å):
C -0.91 0.37 -2.23
O -1.12 -0.44 -1.08
N -0.10 0.07 -0.17
C 1.10 -0.04 -1.00
C 0.62 0.50 -2.36
P -0.13 -1.05 1.19
C 1.12 -0.16 2.19
C -1.64 -0.39 1.99
H -1.38 -0.15 -3.06
H -1.37 1.35 -2.08
H 1.44 -1.08 -1.10
H 1.90 0.56 -0.56
H 0.91 1.53 -2.50
H 1.02 -0.10 -3.18
H 0.94 0.91 2.19
H 2.12 -0.36 1.81
H 1.07 -0.54 3.21
H -1.72 -0.82 2.99
H -2.51 -0.69 1.42
H -1.60 0.69 2.06

Transition state (Å), 177 kJ/mol above it:
C -0.80 -0.48 -2.71
O -0.82 -1.67 -2.04
N -0.39 0.23 -0.04
C 0.78 0.18 -0.90
C 0.40 0.40 -2.35
P -0.40 -0.54 1.38
C 1.23 -0.42 2.21
C -1.48 0.49 2.43
H -0.77 -0.76 -3.78
H -1.75 0.04 -2.57
H 1.32 -0.76 -0.81
H 1.47 0.97 -0.59
H 0.13 1.44 -2.52
H 1.26 0.17 -2.99
H 1.55 0.62 2.29
H 1.97 -0.98 1.64
H 1.16 -0.86 3.20
H -1.62 0.01 3.39
H -2.44 0.60 1.93
H -1.04 1.48 2.58

Product (Å), at 164 kJ/mol:
C -0.62 -0.85 -2.73
O -0.21 -2.15 -2.67
N -0.30 0.40 -0.07
C 0.84 0.03 -0.90
C 0.46 0.16 -2.37
P -0.48 -0.25 1.39
C 1.08 -0.21 2.36
C -1.57 0.89 2.29
H -1.10 -0.64 -3.69
H -1.42 -0.79 -1.97
H 1.17 -1.00 -0.71
H 1.68 0.69 -0.67
H 0.08 1.16 -2.55
H 1.33 -0.00 -3.00
H 1.42 0.81 2.48
H 1.84 -0.80 1.85
H 0.90 -0.65 3.34
H -1.80 0.49 3.27
H -2.49 1.01 1.72
H -1.09 1.87 2.39

Bond lengths, start to saddle to product (Å; atoms in order): O2–N3 1.46, 2.79, 3.65


CCC1(C)C(=O)CCC1=C=O → C=C.CC1=C(O)CCC1=C=O (loss of ethylene)

Reactant (Å):
C -0.57 2.41 -0.69
C 0.07 1.40 0.26
C 0.24 -0.02 -0.30
C 1.02 -0.03 -1.60
C -1.16 -0.63 -0.48
O -1.87 -0.44 -1.44
C -1.50 -1.53 0.70
C -0.32 -1.44 1.67
C 0.80 -0.93 0.78
C 2.05 -1.31 0.85
O 3.17 -1.63 0.90
H -1.53 2.05 -1.06
H 0.06 2.60 -1.55
H -0.73 3.35 -0.18
H -0.52 1.35 1.18
H 1.06 1.75 0.56
H 1.21 -1.05 -1.94
H 1.98 0.48 -1.48
H 0.46 0.49 -2.38
H -1.61 -2.54 0.30
H -2.46 -1.24 1.12
H -0.08 -2.39 2.13
H -0.54 -0.73 2.46

Transition state (Å), 241 kJ/mol above it:
C -0.96 2.27 -0.74
C -0.01 1.71 0.11
C 0.42 -0.44 -0.42
C 1.30 -0.20 -1.61
C -0.96 -0.58 -0.47
O -1.70 -0.08 -1.40
C -1.51 -1.09 0.84
C -0.28 -1.62 1.60
C 0.90 -1.05 0.82
C 2.16 -1.10 1.19
O 3.27 -1.15 1.53
H -1.46 1.11 -1.29
H -0.62 2.83 -1.60
H -1.89 2.62 -0.30
H -0.25 1.49 1.14
H 1.05 1.82 -0.09
H 1.62 -1.14 -2.04
H 2.19 0.37 -1.34
H 0.75 0.35 -2.37
H -2.26 -1.86 0.67
H -2.00 -0.27 1.36
H -0.26 -2.71 1.58
H -0.28 -1.31 2.65

Product (Å), at 131 kJ/mol:
C -1.21 3.16 -1.83
C -0.17 3.03 -1.00
C 0.51 -0.78 0.03
C 1.46 -0.15 -0.93
C -0.82 -0.65 0.10
O -1.65 0.10 -0.67
C -1.45 -1.42 1.22
C -0.29 -2.27 1.79
C 0.94 -1.69 1.11
C 2.18 -1.97 1.43
O 3.28 -2.23 1.72
H -1.14 0.71 -1.20
H -1.07 3.49 -2.85
H -2.22 2.94 -1.51
H -0.31 2.70 0.03
H 0.84 3.25 -1.31
H 2.10 -0.90 -1.39
H 2.11 0.58 -0.44
H 0.93 0.37 -1.73
H -2.28 -2.04 0.86
H -1.86 -0.74 1.97
H -0.42 -3.32 1.51
H -0.23 -2.22 2.87

Changing bonds at start, saddle and product (Å; atoms numbered as listed): C1–H12 1.09, 1.37, 2.53; C2–C3 1.55, 2.26, 4.01; O6–H12 2.54, 1.23, 0.96


Nc1ccc(N2CCCO2)cc1 → NC1=CC2OCCCN=C2C=C1 ([1,3] shift of a group)

Reactant (Å):
C 0.22 0.86 -3.24
O -0.38 0.95 -1.96
N 0.61 0.31 -1.12
C 0.83 -0.96 -1.82
C 0.88 -0.53 -3.29
C 0.10 0.21 0.19
C 0.79 -0.58 1.12
C 0.36 -0.66 2.43
C -0.76 0.04 2.86
N -1.22 -0.09 4.18
C -1.45 0.82 1.94
C -1.03 0.90 0.61
H 0.97 1.64 -3.36
H -0.58 0.99 -3.97
H 1.76 -1.41 -1.48
H -0.00 -1.64 -1.63
H 1.90 -0.47 -3.66
H 0.33 -1.23 -3.92
H 1.68 -1.11 0.82
H 0.91 -1.28 3.13
H -1.76 0.70 4.50
H -0.49 -0.29 4.84
H -2.33 1.36 2.25
H -1.57 1.52 -0.09

Transition state (Å), 165 kJ/mol above it:
C -0.03 1.57 -2.40
O 0.37 1.99 -1.16
N 1.12 -1.06 -1.02
C 0.41 -0.95 -2.27
C 0.72 0.38 -2.98
C 0.49 -0.77 0.12
C 1.26 -0.90 1.32
C 0.74 -0.62 2.55
C -0.60 -0.19 2.68
N -1.14 0.04 3.93
C -1.38 -0.06 1.52
C -0.86 -0.34 0.28
H 0.18 2.46 -3.04
H -1.12 1.42 -2.45
H 0.77 -1.76 -2.91
H -0.68 -1.07 -2.19
H 1.80 0.56 -2.92
H 0.45 0.29 -4.03
H 2.29 -1.22 1.21
H 1.35 -0.73 3.44
H -1.95 0.64 3.95
H -0.49 0.25 4.66
H -2.41 0.27 1.61
H -1.50 -0.21 -0.59

Product (Å), at -36 kJ/mol:
C -0.60 1.13 -2.13
O -0.40 1.28 -0.74
N 1.16 -1.33 -1.04
C 0.48 -1.16 -2.31
C 0.45 0.27 -2.82
C 0.67 -0.77 0.01
C 1.38 -0.98 1.27
C 0.88 -0.53 2.43
C -0.38 0.21 2.49
N -0.83 0.53 3.77
C -1.06 0.49 1.37
C -0.60 0.08 0.01
H -0.60 2.14 -2.54
H -1.60 0.70 -2.30
H 1.01 -1.79 -3.03
H -0.54 -1.55 -2.25
H 1.43 0.72 -2.69
H 0.22 0.27 -3.89
H 2.31 -1.52 1.21
H 1.41 -0.71 3.36
H -1.55 1.22 3.79
H -0.09 0.76 4.42
H -1.98 1.06 1.41
H -1.39 -0.50 -0.48

Bond lengths, start to saddle to product (Å; atoms in order): O2–N3 1.44, 3.14, 3.05; O2–C12 2.66, 2.99, 1.43